Computed reactions, easiest found (gas phase, no zero-point energy; products apart; ±0.02 eV)

N#CCCC(N)(O)CO
1. N.N#CCCC(=O)CO; activation energy 1.63 eV, energy change 0.38 eV
2. N#CCC/C(N)=C/O.O; activation energy 2.38 eV, energy change 0.69 eV
3. N#CCCC(=N)CO.O; activation energy 2.51 eV, energy change 0.59 eV
4. N=C1CCC(N)(CO)O1; activation energy 2.98 eV, energy change -0.14 eV
5. N=C1CCC(O)(CO)N1; activation energy 3.02 eV, energy change -0.22 eV
6. CCC#N.NC(=O)CO; activation energy 3.07 eV, energy change -0.06 eV
7. CO.N#CCCC(N)=O; activation energy 3.82 eV, energy change 0.11 eV

CC(N)(O)CF
1. CC(=O)CF.N; activation energy 1.78 eV, energy change 0.48 eV
2. CC(=N)CF.O; activation energy 2.56 eV, energy change 0.61 eV
3. C=C(N)CF.O; activation energy 2.58 eV, energy change 0.75 eV
4. C/C(N)=C/F.O; activation energy 2.61 eV, energy change 0.72 eV
5. C/C(N)=C\F.O; activation energy 2.79 eV, energy change 0.86 eV
6. CCC(N)=O.F; activation energy 3.13 eV, energy change -0.51 eV
7. C=C(O)CF.N; activation energy 3.30 eV, energy change 0.96 eV
8. C.NC(=O)CF; activation energy 3.45 eV, energy change -0.10 eV

CC(C)C(N)(O)CS(C)=O
1. CC(C)C(=O)CS(C)=O.N; activation energy 1.67 eV, energy change 0.48 eV
2. CC(C)C(N)=O.[CH2-][S+](C)O; activation energy 1.73 eV, energy change 1.22 eV
3. CC(C)C(N)(O)[CH-][S+](C)O; activation energy 2.30 eV, energy change 1.32 eV
4. CC(C)C(=N)O.[CH2-][S+](C)O; activation energy 2.31 eV, energy change 1.71 eV
5. CC(C)C(=N)CS(C)=O.O; activation energy 2.40 eV, energy change 0.66 eV
6. CC(C)/C(N)=C/S(C)=O.O; activation energy 2.41 eV, energy change 0.61 eV

CC(N)(O)C(F)F
1. CC(=O)C(F)F.N; activation energy 1.77 eV, energy change 0.59 eV
2. CC(=N)C(F)F.O; activation energy 2.59 eV, energy change 0.64 eV
3. CC(=O)C(N)F.F; activation energy 2.87 eV, energy change 0.32 eV
4. CC(N)=C(F)F.O; activation energy 2.90 eV, energy change 1.06 eV
5. C[C@]1(N)O[C@H]1F.F; activation energy 3.05 eV, energy change 1.13 eV
6. C=C(O)C(F)F.N; activation energy 3.31 eV, energy change 1.00 eV